Calculated reactions, lowest barriers found (gas phase, electronic energies; from a machine-learned potential)

reaction, reaction energy, barrier (kJ/mol)
CC(=O)C(=S)C(=O)N1CO1 -> CC(=O)C(=S)C(=O)NC=O | -318 ± 3 | 141 ± 9
CC(=O)C(=S)C(=O)N1CO1 -> CC(=O)C(=S)C1=NOCO1 | -84 ± 3 | 164 ± 3
CC(=O)C(=S)C(=O)N1CO1 -> CC(=O)OCN1C(=O)C1=S | -176 ± 3 | 249 ± 9
CN(O)C1=C(F)C1(C)N -> C/C(N)=C(\F)[C]N(C)O | -109 ± 3 | 44 ± 3
CN(O)C1=C(F)C1(C)N -> C/C(N)=C(\[C]F)N(C)O | -16 ± 3 | 67 ± 3